Easiest reactions found, calculated (gas phase, no zero-point energy; relative to separate molecules; products apart, ions in contact; machine-learned potential)

From C=NC1[SH+][BH2-]C1C(C)N
→ C=[NH+][C@H]1S[BH2-][C@@H]1[C@H](C)N: activation energy 131 ± 3 kJ/mol   ΔE = 39 ± 3 kJ/mol
→ C.C=NC1[SH+][BH2-]C1C=N: activation energy 384 ± 9 kJ/mol   ΔE = 52 ± 3 kJ/mol
→ C=NC1C[BH2-][SH+]1.CC=N: activation energy 422 ± 3 kJ/mol   ΔE = 89 ± 3 kJ/mol
→ C=NC1[SH+][BH2-]C1CCN: activation energy 535 ± 3 kJ/mol   ΔE = 25 ± 3 kJ/mol

From C=C=C1SC1=O.S=C1NCC1Cl
→ C=C1C(=S)C(=O)S[C@]12NC[C@H]2Cl: activation energy 29 ± 4 kJ/mol   ΔE = -224 ± 4 kJ/mol

From N=C([O-])CCl
→ O=C1CN1.[Cl-]: activation energy 114 ± 2 kJ/mol   ΔE = 19 ± 1 kJ/mol
→ [NH-]/C(O)=C\Cl: activation energy 204 ± 1 kJ/mol   ΔE = 103 ± 1 kJ/mol
→ N/C([O-])=C/Cl: activation energy 206 ± 1 kJ/mol   ΔE = 57 ± 1 kJ/mol

From N#CC1(CN)CC1=O
→ N#C[C-]1C[NH2+]C(=O)C1: activation energy 78 ± 2 kJ/mol   ΔE = 63 ± 2 kJ/mol
→ C=C(C#N)C(=O)CN: activation energy 215 ± 9 kJ/mol   ΔE = -104 ± 2 kJ/mol
→ C=N.N=C=C1CC1=O: activation energy 234 ± 2 kJ/mol   ΔE = 216 ± 2 kJ/mol
→ N#C/C(=C\C=O)CN: activation energy 244 ± 2 kJ/mol   ΔE = -91 ± 2 kJ/mol
→ N=C=C(C=C=O)CN: activation energy 339 ± 2 kJ/mol   ΔE = 23 ± 2 kJ/mol

From BrONC1CCC=N1
→ [O-][NH+](Br)C1CCC=N1: activation energy 52 ± 9 kJ/mol   ΔE = -28 ± 2 kJ/mol
→ ONC1(Br)CCC=N1: activation energy 64 ± 2 kJ/mol   ΔE = -125 ± 2 kJ/mol
→ N=C1CCC=N1.OBr: activation energy 220 ± 3 kJ/mol   ΔE = -90 ± 2 kJ/mol
→ ONC1=[N+]=CCC1.[Br-]: activation energy 232 ± 2 kJ/mol   ΔE = -125 ± 2 kJ/mol
→ BrOC1N=CCCN1: activation energy 318 ± 2 kJ/mol   ΔE = -95 ± 2 kJ/mol

From BrCC12NCN1OO2
→ O=NCNC(=O)CBr: activation energy 38 ± 9 kJ/mol   ΔE = -370 ± 2 kJ/mol

From CC=C=C(N)C(Cl)NC
→ CC=C=C(N)/C=[NH+]/C.[Cl-]: activation energy 47 ± 3 kJ/mol   ΔE = 4 ± 3 kJ/mol
→ CC#C/C(N)=C/NC.Cl: activation energy 112 ± 3 kJ/mol   ΔE = 67 ± 3 kJ/mol
→ C/C=C/C(N)=C/NCCl: activation energy 189 ± 3 kJ/mol   ΔE = -73 ± 3 kJ/mol
→ C/C=C\C(=N)/C=N\C.Cl: activation energy 207 ± 3 kJ/mol   ΔE = 27 ± 3 kJ/mol
→ C/C=C\C(=N)C(Cl)NC: activation energy 241 ± 3 kJ/mol   ΔE = -45 ± 3 kJ/mol
→ C/C=C/C(N)=C/Cl.C=N: activation energy 244 ± 3 kJ/mol   ΔE = 19 ± 3 kJ/mol
→ C/N=C\Cl.CCC#CN: activation energy 249 ± 3 kJ/mol   ΔE = 108 ± 3 kJ/mol

From N=C(CBr)C(=C=O)CO
→ O=C1NC(CBr)=C1CO: activation energy 158 ± 3 kJ/mol   ΔE = 42 ± 3 kJ/mol
→ C=O.N=C(C#CO)CBr: activation energy 248 ± 3 kJ/mol   ΔE = 234 ± 3 kJ/mol
→ N#CCBr.OC#CCO: activation energy 250 ± 3 kJ/mol   ΔE = 211 ± 3 kJ/mol
→ N/C(=C/Br)C(=C=O)CO: activation energy 271 ± 3 kJ/mol   ΔE = 33 ± 3 kJ/mol
→ C=O.N=C(C=C=O)CBr: activation energy 285 ± 3 kJ/mol   ΔE = 95 ± 3 kJ/mol
→ N=C(CBr)C1COC1=O: activation energy 297 ± 3 kJ/mol   ΔE = -41 ± 3 kJ/mol
→ O=C/C(CO)=C1/NC1Br: activation energy 310 ± 9 kJ/mol   ΔE = 122 ± 3 kJ/mol
→ N=C(CBr)C1=C(O)OC1: activation energy 316 ± 3 kJ/mol   ΔE = 55 ± 3 kJ/mol

From C#C[C@H]1S[C@@H]1O.SC1CN=C1Cl
→ O[C@H]1S[C@@H]1/C=C/[C@@]1(Cl)N=C[C@H]1S: activation energy 145 ± 4 kJ/mol   ΔE = -162 ± 4 kJ/mol
→ C=C([C@H]1S[C@@H]1O)[C@]1(Cl)N=C[C@@H]1S: activation energy 151 ± 4 kJ/mol   ΔE = -162 ± 4 kJ/mol
→ O[C@H]1S[C@@H]1/C=C/[C@@]1(Cl)N=C[C@@H]1S: activation energy 160 ± 4 kJ/mol   ΔE = -163 ± 4 kJ/mol
→ C=C([C@H]1S[C@@H]1O)[C@]1(Cl)N=C[C@H]1S: activation energy 172 ± 4 kJ/mol   ΔE = -158 ± 4 kJ/mol
→ C=C(S[C@H]1CN=C1Cl)[C@H]1S[C@@H]1O: activation energy 239 ± 9 kJ/mol   ΔE = -159 ± 4 kJ/mol

From C#CC(F)N=C.C=COCC
→ C=NC(F)=C=CCCOCC: activation energy 131 ± 3 kJ/mol   ΔE = -101 ± 3 kJ/mol
→ C#C/C(F)=N/CCCOCC: activation energy 133 ± 3 kJ/mol   ΔE = -122 ± 3 kJ/mol
→ C#C/C(F)=N/CC(C)OCC: activation energy 139 ± 3 kJ/mol   ΔE = -133 ± 3 kJ/mol

From C=CC(C)N=S.SC1=CN1
→ C[C@H]([C@@H](C)N=S)[C@H]1N=C1S: activation energy 25 ± 9 kJ/mol   ΔE = -273 ± 9 kJ/mol
→ C[C@@H](N=S)[C@@H](C)[C@@]1(S)C=N1: activation energy 96 ± 9 kJ/mol   ΔE = -240 ± 9 kJ/mol

From N=CC(N)CO.NSC1=NC1
→ NSC1(N/C=C(\N)CO)CN1: activation energy 149 ± 3 kJ/mol   ΔE = -97 ± 3 kJ/mol